Loss of isocyanic acid: 12 computed examples (gas phase, electronic energies; closed-shell steps only)

barrier in kcal/mol
CC(CC=O)C(N)=O>>CCCC=O.N=C=O  89.4 ± 0.6
C=CCC(CC=O)CC(N)=O>>C=CCC(C)CC=O.N=C=O  87.4 ± 0.8
N#COCC=N>>C=C=N.N=C=O  48.1 ± 0.4
CP(C)C(CC=O)CC(N)=O>>CC(CC=O)P(C)C.N=C=O  87.9 ± 0.8
NC(=O)CC(CC=O)C1CCC1>>CC(CC=O)C1CCC1.N=C=O  86.3 ± 0.8
NC(=O)CC(CC=O)c1ccc(F)cc1>>CC(CC=O)c1ccc(F)cc1.N=C=O  87.5 ± 1.1
NC(=O)C(CC=O)COC(F)(F)F>>N=C=O.O=CCCCOC(F)(F)F  87.7 ± 0.9
NC(=O)CCCC=O>>CCCC=O.N=C=O  87.8 ± 0.6
NCCC(CC=O)C(N)=O>>N=C=O.NCCCCC=O  87.0 ± 0.7
CO[C@@H]1C[C@@]1(S)C(=N)O>>CO[C@@H]1C[C@@H]1S.N=C=O  88.3 ± 0.6
C[C@@H](S)S[C@@H](COC#N)SN>>C=C(SN)SC(C)S.N=C=O  39.1 ± 0.8
CC(C)(C)CC(CC=O)C(N)=O>>CC(C)(C)CCCC=O.N=C=O  93.5 ± 0.8